Calculated start, saddle point and product (gas phase, electronic energies; machine-learned potential, ±0.8 kcal/mol)

CCC(C)(C)P(C)C → C.C=C(CC)P(C)C (loss of methane)

Reactant (Å):
C -0.53 -0.25 -1.71
C -0.56 -0.04 -0.20
C -1.76 0.85 0.15
C -0.72 -1.42 0.47
C -0.78 -1.44 1.99
P 0.96 0.82 0.49
C 2.29 -0.39 0.09
C 1.32 2.05 -0.82
H -1.43 -0.79 -2.02
H 0.33 -0.85 -2.02
H -0.51 0.69 -2.25
H -1.70 1.81 -0.37
H -1.82 1.05 1.22
H -2.69 0.36 -0.16
H -1.63 -1.87 0.07
H 0.10 -2.06 0.13
H 0.11 -1.00 2.44
H -0.87 -2.46 2.35
H -1.64 -0.88 2.36
H 2.25 -0.75 -0.93
H 3.25 0.10 0.25
H 2.24 -1.25 0.77
H 0.50 2.77 -0.91
H 2.21 2.61 -0.52
H 1.51 1.60 -1.80

Transition state (Å), 87.2 kcal/mol above it:
C -0.78 -0.68 -2.94
C -0.38 0.07 0.47
C -1.51 0.66 -0.27
C -0.59 -1.29 1.08
C -0.99 -1.21 2.56
P 1.13 0.94 0.81
C 2.42 -0.24 0.21
C 1.21 2.18 -0.54
H -0.71 -1.47 -2.21
H -1.31 -0.86 -3.87
H -0.07 0.13 -2.90
H -1.47 1.75 -0.35
H -2.48 0.38 0.16
H -1.53 0.27 -1.32
H -1.38 -1.80 0.52
H 0.31 -1.90 0.99
H -0.20 -0.73 3.14
H -1.16 -2.21 2.97
H -1.89 -0.62 2.69
H 2.22 -0.56 -0.81
H 3.39 0.25 0.26
H 2.45 -1.11 0.86
H 0.47 2.96 -0.39
H 2.19 2.65 -0.51
H 1.07 1.73 -1.53

Product (Å), at 17.4 kcal/mol:
C -0.05 -0.84 -3.24
C -0.64 0.15 0.68
C -1.64 0.70 -0.02
C -0.85 -1.17 1.39
C -0.99 -1.01 2.90
P 0.96 0.96 0.97
C 2.08 -0.23 0.11
C 0.94 2.29 -0.30
H 0.28 -1.73 -2.71
H -0.40 -1.12 -4.23
H 0.79 -0.15 -3.34
H -1.54 1.66 -0.52
H -2.60 0.21 -0.11
H -0.85 -0.36 -2.69
H -1.75 -1.64 0.98
H -0.02 -1.85 1.18
H -0.11 -0.55 3.33
H -1.15 -1.97 3.38
H -1.85 -0.37 3.14
H 1.74 -0.45 -0.90
H 3.08 0.21 0.07
H 2.14 -1.16 0.67
H 0.25 3.08 -0.01
H 1.94 2.72 -0.35
H 0.66 1.91 -1.28

Bond lengths, start to saddle to product (Å; atoms in order): C1–C2 1.53, 3.51, 4.09; C3–H14 1.09, 1.13, 2.98; C1–H14 2.72, 2.02, 1.09


OCC1(C#C[SiH3])CN1 → N=CC(C#C[SiH3])CO

Reactant (Å):
O -0.10 2.99 -0.90
C 0.55 1.76 -0.73
C -0.41 0.70 -0.22
C 0.18 -0.57 0.10
C 0.71 -1.63 0.38
Si 1.50 -3.21 0.80
C -1.84 0.74 -0.62
N -1.43 1.25 0.70
H -0.62 3.13 -0.10
H 0.95 1.46 -1.70
H 1.38 1.84 -0.03
H 1.09 -3.61 2.16
H 2.96 -3.05 0.76
H 1.09 -4.25 -0.16
H -2.37 -0.21 -0.66
H -2.15 1.50 -1.32
H -1.64 0.57 1.42

Transition state (Å), 58.5 kcal/mol above it:
O 0.33 2.69 -0.77
C 0.75 1.69 0.16
C -0.20 0.53 0.24
C 0.20 -0.75 -0.12
C 0.58 -1.89 -0.38
Si 1.15 -3.59 -0.69
C -1.61 0.79 0.58
N -2.15 1.89 1.17
H -0.38 3.20 -0.38
H 1.72 1.35 -0.18
H 0.87 2.13 1.16
H 0.84 -4.42 0.49
H 2.60 -3.57 -0.92
H 0.46 -4.13 -1.87
H -2.22 -0.11 0.67
H -1.62 1.01 -0.56
H -1.44 2.62 1.29

Product (Å), at -8.9 kcal/mol:
O 0.05 3.01 -0.68
C 0.53 1.73 -0.33
C -0.53 0.65 -0.54
C 0.04 -0.69 -0.38
C 0.53 -1.79 -0.20
Si 1.26 -3.43 0.05
C -1.73 0.80 0.38
N -1.80 1.45 1.47
H -0.71 3.22 -0.13
H 1.37 1.52 -0.98
H 0.90 1.69 0.70
H 0.88 -3.95 1.37
H 2.73 -3.32 -0.03
H 0.78 -4.35 -1.00
H -2.63 0.27 0.06
H -0.90 0.74 -1.57
H -0.90 1.88 1.70

Changing bonds at start, saddle and product (Å; atoms numbered as listed): C3–N8 1.48, 2.56, 2.51; C7–H16 1.08, 1.17, 2.12; C3–H16 2.21, 1.70, 1.09


C[BH-](C)[NH+]1CC1c1cccs1 → C=Cc1cccs1.CBNC

Reactant (Å):
C -1.30 0.28 -1.48
N -0.97 0.49 -0.07
C -0.04 -0.29 -0.93
C 1.28 0.28 -1.24
C 2.43 0.15 -0.51
C 3.54 0.82 -1.10
C 3.20 1.44 -2.27
S 1.55 1.22 -2.66
H -1.23 1.15 -2.12
H -2.14 -0.38 -1.64
H -0.61 1.42 0.11
H -0.06 -1.34 -0.67
H 2.47 -0.40 0.41
H 4.53 0.83 -0.68
H 3.84 2.01 -2.93
C -0.80 -0.01 2.45
B -1.79 -0.16 1.19
C -2.17 -1.70 0.84
H -1.28 -0.36 3.36
H 0.12 -0.61 2.34
H -0.48 1.02 2.64
H -2.77 0.56 1.25
H -2.83 -2.06 1.63
H -2.71 -1.85 -0.10
H -1.30 -2.37 0.84

Transition state (Å), 60.9 kcal/mol above it:
C -1.35 0.39 -1.77
N -0.67 0.22 0.45
C -0.22 -0.25 -1.32
C 1.13 0.32 -1.53
C 2.24 0.21 -0.73
C 3.35 0.92 -1.25
C 3.07 1.55 -2.42
S 1.46 1.29 -2.91
H -1.30 1.43 -2.07
H -2.30 -0.10 -1.75
H -0.65 1.24 0.40
H -0.26 -1.32 -1.16
H 2.23 -0.34 0.20
H 4.32 0.96 -0.76
H 3.73 2.15 -3.03
C -0.53 0.05 2.51
B -1.76 -0.34 1.26
C -1.98 -1.91 1.18
H -1.25 -0.16 3.30
H 0.28 -0.67 2.52
H -0.17 1.07 2.61
H -2.72 0.36 1.47
H -2.48 -2.29 2.07
H -2.63 -2.15 0.34
H -1.05 -2.47 1.06

Product (Å), at -21.5 kcal/mol:
C -1.22 -0.19 -2.23
N -1.27 0.79 1.81
C -0.15 -0.52 -1.51
C 1.16 0.12 -1.59
C 2.27 -0.19 -0.85
C 3.39 0.63 -1.16
C 3.11 1.54 -2.13
S 1.49 1.42 -2.68
H -1.20 0.60 -2.96
H -2.16 -0.72 -2.10
H -1.41 1.79 1.86
H -0.22 -1.32 -0.78
H 2.27 -0.98 -0.11
H 4.36 0.54 -0.68
H 3.77 2.28 -2.56
C 0.07 0.37 2.18
B -2.35 0.01 1.39
C -2.31 -1.55 1.24
H 0.32 0.69 3.19
H 0.13 -0.71 2.14
H 0.81 0.79 1.49
H -3.36 0.61 1.15
H -3.01 -2.01 1.94
H -2.68 -1.84 0.25
H -1.35 -2.03 1.38

Changing bonds at start, saddle and product (Å; atoms numbered as listed): C1–N2 1.47, 2.33, 4.16; N2–C3 1.48, 1.88, 3.75; C16–B17 1.61, 1.79, 2.56; N2–C16 2.57, 2.07, 1.45